Computed activation energies (electronic energies, gas phase; closed-shell steps only)

C/C=C1/[C@]2(O)N[C@]12N
→ C/C=C(\[C]N)C(=N)O: activation energy 42 ± 3 kJ/mol
→ CCC1=C(O)NC1=N: activation energy 114 ± 2 kJ/mol

CCC(=O)C(C)(C)C=O
→ CC(C)=CO.CC=C=O: activation energy 249 ± 2 kJ/mol
→ C/C=C1\OC(O)C1(C)C: activation energy 256 ± 2 kJ/mol
→ CC1(C)C(=O)CCC1O: activation energy 329 ± 2 kJ/mol
→ CC(C)=C=O.CCC=O: activation energy 350 ± 2 kJ/mol
→ C.CCC(=O)C(C)=C=O: activation energy 352 ± 8 kJ/mol
→ C[C@@H]1C(=O)C(C)(C)[C@@H]1O: activation energy 370 ± 2 kJ/mol
→ CC(C)C(=O)CCC=O: activation energy 402 ± 2 kJ/mol